[R]c1cccc(P(C)(C)=O)c1 ([1,3] hydrogen shift): calculated barriers for 9 substituents R (electronic energies, gas phase; closed-shell steps only; lowest routes found; from a machine-learned potential, ±0.8 kcal/mol)

R = dihydroxyboryl: CP(C)(=O)c1cccc(B(O)O)c1 → C=P(C)(O)c1cccc(B(O)O)c1

barrier, reaction energy (kcal/mol)
- chloro  58  +36
- H  58  +36
- fluoromethyl  58  +37
- methoxycarbonyl  58  +37
- propynyl  58  +36
- methylthio  60  +37
- dihydroxyboryl  60  +37
- trifluoromethyl  58  +36
- silyl  58  +36